Loss of acetylene, calculated barrier and reaction energy (gas phase, no zero-point energy; products apart; closed-shell steps only; machine-learned potential, ±0.6 kcal/mol)

(barrier, reaction energy; kcal/mol)
C#CC(N)(N)S | C#C.NC(N)=S | 53 | -4
C=COC(=C)C(=O)CC | C#C.CCC(=O)C(C)=O | 65 | 21
C=CCC=C=CC | C#C.C=C/C=C/C | 66 | 24
C=C=CCC=C | C#C.C=CC=C | 67 | 24
C=CCC=C=CCP(C)C | C#C.C=C/C=C/CP(C)C | 67 | 24
C=CC/C(C#N)=C\C | C#C.C=C(C#N)CC | 71 | 39
C=CC=C=CCCCl | C#C.C#CCCCCl | 75 | 42
C=CC=C=CC | C#C.C#CCC | 76 | 43
C=C[C@H]1C=CC[C@H]1SC | C#C.CSC1C=CCC1 | 77 | 38
C#CC(=O)NCC(N)(F)F | C#C.NC(F)(F)CN=C=O | 78 | 19
C#CC(=N)NCSCC | C#C.CCSCN=C=N | 82 | 26